Computed reactant, transition state and product (electronic energies, gas phase; from a machine-learned potential, ±0.6 kcal/mol)

C=C(N)SC(=O)CNO → C=C=N.ONCC(O)=S

Reactant (Å):
C 2.41 -2.34 -0.27
C 1.82 -1.15 -0.13
N 2.45 0.06 -0.43
S 0.20 -1.15 0.64
C -0.68 0.07 -0.28
O -0.20 0.76 -1.16
C -2.14 0.19 0.12
N -2.63 1.55 0.06
O -1.85 2.29 1.02
H 3.41 -2.39 -0.67
H 1.91 -3.24 0.03
H 1.81 0.82 -0.60
H 3.16 0.31 0.24
H -2.72 -0.40 -0.60
H -2.31 -0.22 1.11
H -2.31 1.94 -0.83
H -2.53 2.68 1.58

Transition state (Å), 35.5 kcal/mol above it:
C 2.63 -2.34 -0.30
C 2.18 -1.11 -0.26
N 2.27 0.13 -0.59
S 0.02 -1.36 0.74
C -0.68 -0.07 -0.08
O -0.09 0.70 -0.91
C -2.15 0.22 0.13
N -2.48 1.63 0.09
O -1.72 2.25 1.15
H 3.55 -2.52 -0.84
H 2.12 -3.15 0.18
H 1.04 0.52 -0.90
H 2.75 0.70 0.10
H -2.69 -0.26 -0.69
H -2.48 -0.22 1.06
H -2.07 2.02 -0.74
H -2.41 2.66 1.68

Product (Å), at 20.0 kcal/mol:
C 3.31 -2.27 -0.56
C 2.94 -1.02 -0.48
N 2.49 0.12 -0.44
S -0.44 -1.47 1.00
C -0.99 -0.18 0.16
O -0.26 0.61 -0.60
C -2.45 0.22 0.12
N -2.69 1.65 0.06
O -2.06 2.23 1.22
H 3.77 -2.64 -1.45
H 3.14 -2.92 0.28
H 0.69 0.36 -0.55
H 3.13 0.83 -0.09
H -2.88 -0.21 -0.79
H -2.96 -0.20 0.98
H -2.14 2.03 -0.71
H -2.80 2.65 1.66

Changing bonds at start, saddle and product (Å; atoms numbered as listed): C2-S4 1.79, 2.39, 3.72; N3-H12 1.01, 1.33, 1.82; O6-H12 2.09, 1.15, 0.99